Calculated reactions, lowest barriers found (gas phase, no zero-point energy; relative to separate molecules; from a machine-learned potential, ±4 kJ/mol)

Start: CC(=O)NC=S.O/C=C(\S)CO

| product | barrier (kJ/mol) | reaction energy (kJ/mol) |
|---|---|---|
| C=C(NC=S)O[C@H](O)[C@@H](S)CO | 176 | 29 |